Computed reactant, transition state and product (electronic energies, gas phase; machine-learned potential, ±3 kJ/mol)

NCC1ON=C(O)C1=O → C=N.Oc1conc1O

15
reactant, positions in Å
N 1.25 -0.51 2.04
C 1.17 0.44 0.96
C -0.24 0.64 0.40
O -0.23 1.66 -0.61
N -0.64 1.12 -1.84
C -0.95 -0.12 -1.68
O -1.38 -0.92 -2.66
C -0.76 -0.59 -0.29
O -0.93 -1.70 0.15
H 0.74 -0.18 2.85
H 0.85 -1.40 1.77
H 1.54 1.41 1.29
H 1.82 0.11 0.14
H -0.93 0.95 1.19
H -1.43 -0.40 -3.47

15
transition state, 138 kJ/mol above the reactant
N 1.19 -0.95 1.54
C 1.42 0.19 0.94
C -0.78 1.03 0.43
O -0.66 1.92 -0.58
N -0.65 1.22 -1.79
C -0.80 -0.03 -1.49
O -0.84 -1.00 -2.41
C -0.94 -0.26 -0.06
O -0.98 -1.39 0.56
H 1.07 -0.86 2.54
H 0.29 -1.48 1.06
H 1.68 1.08 1.50
H 1.62 0.20 -0.13
H -0.95 1.44 1.41
H -0.77 -0.59 -3.27

15
product, 48 kJ/mol relative to the reactant
N 0.96 -0.59 2.30
C 2.07 -0.09 1.95
C -0.88 1.11 -0.11
O -1.27 1.95 -1.09
N -1.41 1.22 -2.27
C -1.10 -0.01 -1.96
O -1.12 -1.01 -2.85
C -0.75 -0.15 -0.59
O -0.39 -1.32 -0.02
H 0.87 -0.65 3.31
H -0.05 -1.14 0.88
H 2.83 0.24 2.65
H 2.27 0.03 0.89
H -0.74 1.54 0.86
H -1.38 -0.63 -3.70

Bond lengths, start to saddle to product (Å; atoms in order): N1–H11 1.01, 1.15, 1.83; C2–C3 1.54, 2.41, 3.79; O9–H11 2.43, 1.36, 0.98


FC(F)(F)c1ccc(C2=NCCO2)cc1 → C/C=N\C(=O)c1ccc(C(F)(F)F)cc1

23
reactant, positions in Å
O -2.45 0.65 -0.20
C -1.33 0.84 0.54
N -1.40 1.59 1.56
C -2.78 2.10 1.60
C -3.52 1.29 0.53
C -0.12 0.15 0.08
C 1.06 0.28 0.81
C 2.21 -0.36 0.40
C 2.18 -1.15 -0.75
C 3.44 -1.80 -1.23
F 3.20 -2.90 -1.95
F 4.16 -0.98 -2.01
F 4.24 -2.16 -0.21
C 1.01 -1.29 -1.49
C -0.14 -0.64 -1.07
H -3.20 1.97 2.59
H -2.76 3.17 1.38
H -4.14 0.51 0.96
H -4.10 1.89 -0.16
H 1.05 0.90 1.70
H 3.12 -0.27 0.97
H 1.00 -1.90 -2.37
H -1.06 -0.74 -1.63

23
transition state, 284 kJ/mol above the reactant
O -2.20 1.07 -0.59
C -1.37 0.79 0.31
N -1.47 1.14 1.61
C -2.52 2.01 1.75
C -3.68 1.83 0.96
C -0.12 0.07 -0.06
C 0.83 -0.27 0.90
C 1.97 -0.96 0.54
C 2.18 -1.30 -0.79
C 3.44 -1.99 -1.21
F 3.23 -2.86 -2.21
F 4.00 -2.67 -0.20
F 4.36 -1.12 -1.64
C 1.24 -0.97 -1.76
C 0.08 -0.29 -1.39
H -3.47 1.65 2.45
H -2.33 3.01 2.14
H -3.97 0.83 0.69
H -4.39 2.64 0.81
H 0.65 0.02 1.93
H 2.71 -1.22 1.28
H 1.40 -1.25 -2.79
H -0.67 -0.03 -2.12

23
product, 7 kJ/mol relative to the reactant
O -1.77 2.02 -1.08
C -1.08 1.62 -0.16
N -1.19 2.14 1.13
C -2.23 1.94 1.84
C -3.42 1.10 1.49
C 0.00 0.61 -0.35
C 0.88 0.28 0.69
C 1.86 -0.69 0.48
C 1.95 -1.32 -0.75
C 3.03 -2.33 -0.99
F 2.67 -3.26 -1.88
F 3.37 -2.97 0.14
F 4.15 -1.75 -1.46
C 1.08 -0.99 -1.79
C 0.11 -0.02 -1.59
H -3.60 0.38 2.28
H -2.25 2.43 2.81
H -3.30 0.58 0.54
H -4.30 1.74 1.43
H 0.80 0.78 1.64
H 2.54 -0.95 1.28
H 1.16 -1.49 -2.74
H -0.58 0.25 -2.37

Changing bonds at start, saddle and product (Å; atoms numbered as listed): O1–C5 1.44, 2.28, 3.19; C4–H16 1.09, 1.23, 2.12; C5–H16 2.20, 1.51, 1.09


CC(Cl)C1=C(N)OCC1=S → CC(Cl)/C(C(N)=O)=C1/CS1 ([1,5] shift of a group)

18
reactant, positions in Å
C -0.30 0.15 2.45
C 0.60 0.20 1.25
Cl 1.97 -1.01 1.50
C -0.03 -0.03 -0.08
C 0.69 0.12 -1.26
N 1.98 0.44 -1.40
O -0.01 -0.05 -2.37
C -1.36 -0.38 -1.96
C -1.35 -0.38 -0.45
S -2.72 -0.74 0.39
H 0.27 0.38 3.35
H -1.10 0.87 2.34
H -0.76 -0.83 2.56
H 1.14 1.15 1.23
H 2.59 0.25 -0.63
H 2.37 0.37 -2.33
H -1.61 -1.35 -2.37
H -2.03 0.38 -2.36

18
transition state, 99 kJ/mol above the reactant
C -0.29 0.15 2.38
C 0.67 0.21 1.21
Cl 2.01 -1.01 1.50
C 0.03 -0.03 -0.11
C 0.73 0.14 -1.38
N 2.04 0.45 -1.39
O 0.11 0.01 -2.46
C -1.69 -0.47 -1.73
C -1.26 -0.37 -0.37
S -2.78 -0.75 0.25
H 0.24 0.36 3.30
H -1.08 0.89 2.24
H -0.75 -0.83 2.44
H 1.20 1.16 1.20
H 2.59 0.25 -0.57
H 2.51 0.45 -2.28
H -1.74 -1.44 -2.21
H -2.22 0.36 -2.19

18
product, 39 kJ/mol relative to the reactant
C -0.33 0.30 2.27
C 0.67 0.23 1.13
Cl 1.88 -1.08 1.52
C 0.08 -0.01 -0.22
C 0.88 0.27 -1.46
N 2.21 0.50 -1.27
O 0.36 0.33 -2.56
C -2.09 -0.76 -1.50
C -1.16 -0.44 -0.43
S -2.65 -0.95 0.26
H 0.19 0.54 3.20
H -1.07 1.07 2.06
H -0.84 -0.65 2.40
H 1.28 1.13 1.11
H 2.67 0.11 -0.47
H 2.75 0.57 -2.12
H -1.94 -1.69 -2.04
H -2.54 0.05 -2.04

Bond lengths, start to saddle to product (Å; atoms in order): O7–C8 1.45, 2.01, 2.89; C8–S10 2.74, 2.28, 1.85